Calculated start, saddle point and product (electronic energies, gas phase; ±0.4 kcal/mol)

C#CC(/C=C/C)CCC → CCCC1=CC(C)C=C1

Reactant (Å):
C -2.15 1.69 1.96
C -1.37 0.90 1.50
C -0.45 -0.08 0.91
C 0.93 0.49 0.68
C 1.29 1.75 0.86
C 2.66 2.28 0.60
C -1.06 -0.66 -0.38
C -0.29 -1.85 -0.94
C -0.98 -2.44 -2.16
H -2.84 2.39 2.38
H -0.36 -0.91 1.63
H 1.66 -0.23 0.33
H 0.55 2.46 1.22
H 3.32 1.49 0.23
H 2.64 3.08 -0.14
H 3.10 2.70 1.51
H -2.08 -0.97 -0.16
H -1.11 0.13 -1.13
H 0.72 -1.56 -1.20
H -0.20 -2.62 -0.16
H -1.05 -1.70 -2.96
H -2.00 -2.76 -1.91
H -0.44 -3.31 -2.55

Transition state (Å), 66.3 kcal/mol above it:
C -2.16 1.79 1.84
C -1.42 0.96 1.23
C -0.54 0.38 0.28
C 0.84 0.79 0.24
C 1.33 1.86 0.91
C 2.75 2.32 0.82
C -1.08 -0.62 -0.71
C -0.29 -1.91 -0.86
C -0.88 -2.81 -1.93
H -2.62 1.79 2.82
H -1.09 -0.08 1.71
H 1.51 0.22 -0.39
H 0.66 2.43 1.54
H 3.34 1.65 0.20
H 2.80 3.32 0.38
H 3.20 2.38 1.80
H -2.11 -0.85 -0.44
H -1.13 -0.12 -1.68
H 0.75 -1.69 -1.10
H -0.27 -2.43 0.10
H -0.88 -2.30 -2.90
H -1.92 -3.07 -1.70
H -0.32 -3.73 -2.04

Product (Å), at -35.5 kcal/mol:
C -0.83 2.14 1.27
C -1.46 1.25 0.47
C -0.53 0.16 0.13
C 0.65 0.41 0.73
C 0.58 1.69 1.51
C 1.63 2.72 1.10
C -0.91 -0.99 -0.75
C 0.17 -2.04 -0.93
C -0.29 -3.18 -1.83
H -1.25 3.05 1.68
H -2.48 1.32 0.12
H 1.54 -0.20 0.66
H 0.71 1.47 2.58
H 1.51 2.96 0.04
H 1.51 3.64 1.67
H 2.63 2.34 1.26
H -1.81 -1.46 -0.34
H -1.21 -0.60 -1.73
H 1.06 -1.57 -1.35
H 0.46 -2.43 0.05
H -0.55 -2.81 -2.82
H -1.17 -3.67 -1.41
H 0.49 -3.93 -1.94

Bond lengths, start to saddle to product (Å; atoms in order): C3–H11 1.10, 1.60, 2.26; C1–C5 3.61, 3.62, 1.50; C2–H11 2.07, 1.19, 1.08